Substitution at carbon: 15 computed examples (gas phase, electronic energies; relative to the pair in contact; products in contact; closed-shell steps only; ±0.6 kcal/mol)

(barrier, reaction energy; kcal/mol)
CCCN=C=S.C[O-]>>CCCOC.N#C[S-]  13  -40
CN=C=S.[N-]=[N+]=[N-]>>CN=[N+]=[N-].N#C[S-]  15  -17
C=C[O-].CN=C=S>>C=COC.N#C[S-]  17  -21
Fc1ccc(CN=C=S)cc1.[F-]>>FCc1ccc(F)cc1.N#C[S-]  19  -19
COCCN=C=S.C[S-]>>COCCSC.N#C[S-]  20  -29
CC#CCN=C=S.[CH2-]C#N>>C=C=NCC#CC.N#C[S-]  21  -18
CSCN=C=S.[CH2-]C#N>>C[S-].N#CCCN=C=S  24  -21
CS(=O)CN=C=S.C[S-]>>CSCS(C)=O.N#C[S-]  24  -32
Fc1ccc(CN=C=S)cc1.[Br-]>>Fc1ccc(CBr)cc1.N#C[S-]  25  6
C=[N+]([O-])[O-].NCS>>NCC[N+](=O)[O-].[SH-]  30  -12
C=[N+]([O-])[O-].NCS>>C=[N+]([O-])OCN.[SH-]  31  8
CS(=O)(=O)CN=C=S.[Cl-]>>CS(=O)(=O)CCl.N#C[S-]  33  8
COC(=O)CN=C=S.[Cl-]>>CCl.O=C([O-])CN=C=S  63  3
FCCN=C=S.[F-]>>FCN=C=S.[CH2-]F  68  63
COc1ccc(CN=C=S)cc1.[Br-]>>C[O-].S=C=NCc1ccc(Br)cc1  70  49